Computed reactions and barriers (electronic energies, gas phase; relative to separate molecules; ±3 kJ/mol)

O/[CH:3]=C(\Br)C#[N:2].OC1([NH2:1])CC1 → OC1([NH:1][CH:3](O)C(Br)=C=[NH:2])CC1 (addition): broken N1–H4; formed N1–C3, H4–N2; barrier 223 kJ/mol, energy change 44 kJ/mol

NC1([OH:1])CC1.O/C=C(\Br)[C:3]#[N:2] → NC1([O:1][C:3](/C(Br)=C/O)=[NH:2])CC1 (addition): broken O1–H4; formed O1–C3, H4–N2; barrier 230 kJ/mol, energy change -54 kJ/mol

NC1(O)C[CH2:1]1.O/[CH:3]=C(\Br)C#[N:2] → N[C@@]1(O)C[C@H:1]1[C@@H:3](O)C(Br)=C=[NH:2] (addition): broken C1–H4; formed C1–C3, H4–N2; barrier 337 kJ/mol, energy change 16 kJ/mol